Lowest calculated barriers found (electronic energies, gas phase; reactants and products apart; closed-shell steps only; from a machine-learned potential)

{
 "reactant": "BrP1OCC2CN1C2",
 "reactions_kcal_mol": [
  {
   "product": "BrCC1CN=POC1",
   "barrier": 56.7,
   "reaction_energy": -4.3,
   "error": 2.1
  },
  {
   "product": "C=CC[N+](=C)P([O-])Br",
   "barrier": 57.5,
   "reaction_energy": -2.2,
   "error": 2.1
  },
  {
   "product": "CC12C[N+]1(P([O-])Br)C2",
   "barrier": 68.4,
   "reaction_energy": 16.4,
   "error": 0.6
  },
  {
   "product": "O=CC1CN(PBr)C1",
   "barrier": 73.7,
   "reaction_energy": 15.5,
   "error": 0.7
  }
 ]
}

* * *

{
 "reactant": "C/C(S)=C(\\C)C#CCN",
 "reactions_kcal_mol": [
  {
   "product": "CC(=S)C(C)=C=CCN",
   "barrier": 31.1,
   "reaction_energy": -3.9,
   "error": 0.6,
   "type": "[1,5] hydrogen shift"
  }
 ]
}

* * *

{
 "reactant": "CCOC1=C(C)C(C)(N)C1",
 "reactions_kcal_mol": [
  {
   "product": "C=C(OCC)/C(C)=C(\\C)N",
   "barrier": 29.2,
   "reaction_energy": -8.3,
   "error": 0.7,
   "type": "ring opening"
  },
  {
   "product": "C=C.C[C@H]1C(=O)C[C@]1(C)N",
   "barrier": 47.8,
   "reaction_energy": 6.7,
   "error": 0.7,
   "type": "loss of ethylene"
  }
 ]
}

* * *

{
 "reactant": "C1=NCCCO1.N=C=C(S)C=O",
 "reactions_kcal_mol": [
  {
   "product": "N=C1C(S)=COC2OCCCN12",
   "barrier": 6.3,
   "reaction_energy": -33.4,
   "error": 0.8,
   "type": "[4+2] cycloaddition"
  },
  {
   "product": "N=C(C(=S)C=O)C1NCCCO1",
   "barrier": 16.9,
   "reaction_energy": -15.3,
   "error": 0.8,
   "type": "addition"
  },
  {
   "product": "SC#CNC1NCCCO1.[C-]#[O+]",
   "barrier": 38.3,
   "reaction_energy": 6.5,
   "error": 0.8
  },
  {
   "product": "N=C(C1=NCCCO1)/C(S)=C\\O",
   "barrier": 40.8,
   "reaction_energy": -31.1,
   "error": 0.8,
   "type": "addition"
  },
  {
   "product": "N=C(/C(S)=C\\O)C1CCN=CO1",
   "barrier": 43.1,
   "reaction_energy": -35.5,
   "error": 0.9,
   "type": "addition"
  }
 ]
}

* * *

{
 "reactant": "CN1CN(O)C(PO)=N1",
 "reactions_kcal_mol": [
  {
   "product": "Cn1cnc(PO)n1.O",
   "barrier": 35.5,
   "reaction_energy": -57.9,
   "error": 0.6,
   "type": "loss of water"
  },
  {
   "product": "CN(CNO)N=C=PO",
   "barrier": 70.0,
   "reaction_energy": 25.3,
   "error": 0.6
  },
  {
   "product": "CN1CN2OC2(PO)N1",
   "barrier": 75.6,
   "reaction_energy": 22.2,
   "error": 0.6
  }
 ]
}

* * *

{
 "reactant": "C=C1/C(=C/CBr)OBC1C#N",
 "reactions_kcal_mol": [
  {
   "product": "N#C[C@H]1BOC2=C1C[C@@H]2CBr",
   "barrier": 55.8,
   "reaction_energy": 25.5,
   "error": 0.8,
   "type": "ring closure (ring of 4)"
  }
 ]
}

* * *

{
 "reactant": "C[C@H](Br)[C@@]1(C)CCO1",
 "reactions_kcal_mol": [
  {
   "product": "C[C@H]1OCC[C@]1(C)Br",
   "barrier": 44.5,
   "reaction_energy": -15.5,
   "error": 0.6
  },
  {
   "product": "Br.C=CC1(C)CCO1",
   "barrier": 55.6,
   "reaction_energy": 24.6,
   "error": 0.6,
   "type": "loss of hydrogen bromide"
  },
  {
   "product": "C=C(C)C(C)Br.C=O",
   "barrier": 59.8,
   "reaction_energy": 14.4,
   "error": 0.6,
   "type": "retro-[2+2] cycloaddition"
  },
  {
   "product": "C=C(CCO)C(C)Br",
   "barrier": 61.0,
   "reaction_energy": -3.5,
   "error": 0.6
  },
  {
   "product": "C=C.CC(=O)C(C)Br",
   "barrier": 65.2,
   "reaction_energy": 6.9,
   "error": 0.6,
   "type": "retro-[2+2] cycloaddition"
  }
 ]
}

* * *

{
 "reactant": "C1OP[C@H]2O[C@@H]12.CN1C=C1CF",
 "reactions_kcal_mol": [
  {
   "product": "CN1C[C@]1(CF)P1OC[C@@H]2O[C@@H]21",
   "barrier": 22.3,
   "reaction_energy": -68.7,
   "error": 0.9,
   "type": "addition"
  },
  {
   "product": "C[NH+]1[CH-]C1(CF)P1OCC2OC21",
   "barrier": 29.4,
   "reaction_energy": -22.5,
   "error": 0.9,
   "type": "addition"
  },
  {
   "product": "C[N+]12[CH-]C1(CF)OC1COPC12",
   "barrier": 35.7,
   "reaction_energy": -39.1,
   "error": 0.9
  },
  {
   "product": "C[NH+]1[C-](CF)C1C12OC1COP2",
   "barrier": 42.8,
   "reaction_energy": -22.9,
   "error": 0.9,
   "type": "addition"
  }
 ]
}

* * *

{
 "reactant": "N#C/C(O)=C(\\N)CN",
 "reactions_kcal_mol": [
  {
   "product": "N=C=C(O)C(=N)CN",
   "barrier": 55.5,
   "reaction_energy": 31.1,
   "error": 0.6,
   "type": "[1,5] hydrogen shift"
  },
  {
   "product": "N#C[C@H]1O[C@]1(N)CN",
   "barrier": 66.9,
   "reaction_energy": 14.1,
   "error": 0.6
  },
  {
   "product": "N#CC(O)C(=N)CN",
   "barrier": 67.1,
   "reaction_energy": 2.0,
   "error": 0.6,
   "type": "[1,3] hydrogen shift"
  },
  {
   "product": "N#CC(=O)C(N)CN",
   "barrier": 71.9,
   "reaction_energy": 1.7,
   "error": 0.6,
   "type": "[1,3] hydrogen shift"
  },
  {
   "product": "N#C[C@H](O)[C@@]1(N)CN1",
   "barrier": 74.7,
   "reaction_energy": 17.6,
   "error": 0.6
  }
 ]
}

* * *

{
 "reactant": "CCC(O)(CC)PCl",
 "reactions_kcal_mol": [
  {
   "product": "CCC(CC)=PCl.O",
   "barrier": 50.6,
   "reaction_energy": 6.9,
   "error": 0.6,
   "type": "loss of water"
  },
  {
   "product": "CC.CCC(=O)PCl",
   "barrier": 92.4,
   "reaction_energy": 15.7,
   "error": 0.6,
   "type": "loss of ethane"
  }
 ]
}

* * *

{
 "reactant": "O=C=C1SC1Br",
 "reactions_kcal_mol": [
  {
   "product": "O=C1S/C1=C/Br",
   "barrier": 20.3,
   "reaction_energy": -9.1,
   "error": 2.0,
   "type": "[1,3] shift of a group"
  },
  {
   "product": "O=C(Br)C1=CS1",
   "barrier": 38.2,
   "reaction_energy": 7.4,
   "error": 0.5,
   "type": "[1,3] shift of a group"
  },
  {
   "product": "O=C=C(Br)C=S",
   "barrier": 41.6,
   "reaction_energy": -16.8,
   "error": 2.1
  }
 ]
}

* * *

{
 "reactant": "N#CC1CNO1.S=C1CBNC1",
 "reactions_kcal_mol": [
  {
   "product": "N#CC1CNO1.SC1=CNBC1",
   "barrier": 29.6,
   "reaction_energy": 0.6,
   "error": 0.9
  },
  {
   "product": "S=C1CNB(/N=C/C2CNO2)C1",
   "barrier": 35.5,
   "reaction_energy": -28.8,
   "error": 0.8,
   "type": "addition"
  }
 ]
}